Isomers, calculated energies in kcal/mol (electronic energies, gas phase; best shapes found; from a machine-learned potential, ±0.7 kcal/mol)

CC(=O)NCON=O < C/C(O)=N\CON=O < C=C(O)NCON=O
0.0, 13.6, 23.9

---

CC(=O)[n+]1ccccc1C(F)F < CC(=O)[N+]1=CC=C[C@H]2[C@@H]1C2(F)F < CC1=[N+]2C(C(F)F)=CC=CC2O1 < CC1=[O+][C@H]2C=C[C@]1(C(F)F)N=C2 < CC(=O)/[NH+]=C/C=C\C=C=C(F)F
0.0, 35.8, 40.1, 43.3, 58.3

---

CC[C@H]1SCC(=S)C[C@@H]1F < C=C1C[C@H](F)[C@@H](CC)SS1 < CC[C@H]1SCC(S)=C[C@@H]1F < C[C@H]1CSCC(=S)C[C@@H]1F < C=C(S)CC(F)C(=S)CC < C=C(F)C(CC)SCC=S
0.0, 0.1, 2.9, 3.3, 18.0, 24.6

---

C=C(CN)CNS < CC1(CN)CN1S < CC1(CN)C[NH+]1[S-] < [CH2-]/[N+](S)=C(/C)CN
0.0, 8.6, 13.5, 38.2

---

C[C@H]1[C@@H](N)CC[C@H]1S < CC[C@H](N)[C@H](C)C=S < CCC(N)/C(C)=C\S
0.0, 12.8, 13.3

---

C[C+](C)c1ccc(Cl)cc1 < CC[CH+]c1ccc(Cl)cc1 < CC1CC12C=C[C+](Cl)C=C2 < C[CH+]Cc1ccc(Cl)cc1 < CCC1C(Cl)=C[CH+]C12C=C2
0.0, 6.3, 12.7, 31.5, 64.0